Lowest calculated barriers found (electronic energies, gas phase; products apart; machine-learned potential, ±0.6 kcal/mol)

ONC1(C(O)=S)NCO1

| product | barrier (kcal/mol) | reaction energy (kcal/mol) |
|---|---|---|
| O=C(S)C1(NO)NCO1 | 33.5 | -1.8 |
| C=O.N=C(NO)C(O)=S | 38.2 | -0.4 |
| C=N.O=C(NO)C(O)=S | 39.4 | -10.6 |